Addition, calculated (electronic energies, gas phase; relative to separate molecules; from a machine-learned potential, ±4 kJ/mol)

(barrier, reaction energy; kJ/mol)
CCP(O)CS.Cc1cnc[nH]1 → CCP(CS)O[C@@H]1N=CN[C@H]1C: 210, 16
CC(C=N)CS.CCC(=S)CO → CC[C@@H](CO)SSC[C@H](C)C=N: 226, -84
CC(N)(O)O.N=C(O)C(=O)Cl → C[C@@](N)(O)O[C@@](O)(Cl)C(=N)O: 177, -30
C/C=N/C=N/N.C=C(C)SCBr → CC(N=C=NN)C(C)(C)SCBr: 173, -74
BrOC1=NCC1.CP(C)SCN → CP(C)SCNC1(OBr)CCN1: 192, -59
NC1=NCSC1.NCC[SiH3] → NCC[SiH2]N1CSCC1N: 194, -107